Computed barriers and reaction energies (gas phase, no zero-point energy; products apart; from a machine-learned potential)

COC1=N[CH2:1][CH:2]1S → CO/C(N=[CH2:1])=[CH:2]\S (ring opening): broken C1-C2; Ea = 33 ± 1 kcal/mol; ΔE = 5 ± 1 kcal/mol

CO[C:1]1=[N:2]CC1[SH:3] → CO[C@@:1]12[C@@H](C[NH:2]1)[S:3]2 (rearrangement): broken S3-H4; formed C1-S3, N2-H4; Ea = 52 ± 1 kcal/mol; ΔE = 14 ± 1 kcal/mol

CO[C:1]1=[N:2][CH2:3][CH:4]1S → CO[C:1]#[N:2].S[CH:4]=[CH2:3] (retro-[2+2] cycloaddition): broken C1-C4, N2-C3; Ea = 63 ± 2 kcal/mol; ΔE = 17 ± 1 kcal/mol

COC1=N[CH2:1][CH:2]1[SH:3] → CO/C(=N/[CH3:1])[CH:2]=[S:3] (rearrangement): broken C1-C2, S3-H4; formed C1-H4; Ea = 68 ± 1 kcal/mol; ΔE = 0 ± 1 kcal/mol

CO[C:1]1=NC[CH:2]1[SH:3] → CO/[CH:1]=N/C[CH:2]=[S:3] (rearrangement): broken C1-C2, S3-H4; formed C1-H4; Ea = 74 ± 1 kcal/mol; ΔE = -2 ± 1 kcal/mol

CO[C:1]1=[N:2]C[CH:3]1S → CO[C@H:1]1[N:2]2C[C@@:3]12S (rearrangement): broken C3-H4; formed C1-H4, N2-C3; Ea = 83 ± 2 kcal/mol; ΔE = 33 ± 1 kcal/mol